Calculated reactions, lowest barriers found (electronic energies, gas phase; products apart; from a machine-learned potential, ±0.03 eV)

{
 "reactant": "C[C@]1(Br)C[C@@H](P)[C@H](Br)O1",
 "reactions_ev": [
  {
   "product": "Br.C=C1C[C@@H](P)[C@H](Br)O1",
   "barrier": 1.46,
   "reaction_energy": 0.93,
   "type": "loss of hydrogen bromide"
  },
  {
   "product": "Br.CC1(Br)CC(P)=CO1",
   "barrier": 1.58,
   "reaction_energy": 0.8,
   "type": "loss of hydrogen bromide"
  },
  {
   "product": "P[C@@H]1C[C@H](CBr)O[C@H]1Br",
   "barrier": 2.8,
   "reaction_energy": 0.14
  },
  {
   "product": "C=C(Br)C[C@@H](P)[C@@H](O)Br",
   "barrier": 3.11,
   "reaction_energy": 0.58
  }
 ]
}
{
 "reactant": "C/C(N)=C1/NNC(C)(N)O1",
 "reactions_ev": [
  {
   "product": "CC(=N)NNC(=O)C(C)N",
   "barrier": 1.26,
   "reaction_energy": -0.81
  },
  {
   "product": "CC(=N)N.CC(=[NH2+])C(=N)[O-]",
   "barrier": 1.5,
   "reaction_energy": -0.2,
   "type": "retro-[3+2] cycloaddition"
  },
  {
   "product": "C=C(N)NNC(=O)C(C)N",
   "barrier": 1.58,
   "reaction_energy": -0.34
  },
  {
   "product": "CC(=N)NN/C(O)=C(/C)N",
   "barrier": 2.39,
   "reaction_energy": 0.05
  },
  {
   "product": "CC1=NN/C(=C(/C)N)O1.N",
   "barrier": 2.49,
   "reaction_energy": 0.24,
   "type": "loss of ammonia"
  }
 ]
}